Loss of acetaldehyde: 12 computed examples (electronic energies, gas phase; products apart; closed-shell steps only; machine-learned potential)

barrier, reaction energy in kJ/mol
CC(O)C(=C=O)C1=CC1 | CC=O.O=C=C=C1CC1 | 193 ± 2 | 78 ± 2
C[C@@H](O)C1([C@H](C)O)CC1 | CC(O)C1CC1.CC=O | 371 ± 2 | 62 ± 2
C=C1CC[C@]1(C#N)[C@H](C)O | C=C1CCC1C#N.CC=O | 384 ± 3 | 71 ± 3
C[C@H](ON)O[C@@H](C)O | CC(O)ON.CC=O | 194 ± 2 | 54 ± 2
CC(O)C(=C=O)C1=CC1 | CC=O.O=C=CC1=CC1 | 281 ± 2 | 63 ± 2
BC1[BH2-][S+]1C(C)C(C)O | BC1[BH2-][S+]1CC.CC=O | 392 ± 3 | 63 ± 3
C=COCCC(=C)C | C=CC(=C)C.CC=O | 199 ± 2 | 13 ± 1
CCOC(=O)C(C)(C)C | CC(C)(C)[C]O.CC=O | 438 ± 2 | 342 ± 2
COC(C)CC#CCl | C=C=C(C)Cl.CC=O | 378 ± 2 | -16 ± 2
C[C@@H](CO)C(=S)O[C@H](C)O | CC(CO)C(=O)S.CC=O | 92 ± 3 | 45 ± 3
COC(=O)C(C)C(C)=O | C=CC(=O)OC.CC=O | 339 ± 2 | 121 ± 2
CCOC(Cl)(C=N)N=O | CC=O.N/C=C(/Cl)N=O | 231 ± 3 | -14 ± 3